Computed reactions, easiest found (gas phase, no zero-point energy; reactants and products apart)

CC(=O)NCC(=O)OC(C)=O.Cl

| product | barrier (kJ/mol) | reaction energy (kJ/mol) |
|---|---|---|
| CC(=O)NCC(=O)Cl.CC(=O)O | 40 ± 4 | -10 ± 4 |
| CC(=O)OC(=O)CNC(C)(O)Cl | 52 ± 4 | 19 ± 4 |
| CC(=O)Cl.CC(=O)NCC(=O)O | 97 ± 4 | -14 ± 4 |

CC(=O)OC(=O)CCl.S

| product | barrier (kJ/mol) | reaction energy (kJ/mol) |
|---|---|---|
| CC(=O)S.O=C(O)CCl | 157 ± 3 | -16 ± 3 |
| CC(=O)OC(O)(S)CCl | 165 ± 3 | -32 ± 3 |

C#CCCF.C=CC(=C)C

| product | barrier (kJ/mol) | reaction energy (kJ/mol) |
|---|---|---|
| C=C(C)C(C)C=C=CCF | 148 ± 3 | -93 ± 3 |
| C=CC(C)(C)C=C=CCF | 155 ± 3 | -87 ± 3 |
| C=C=C(C)C/C=C/CCF | 182 ± 3 | -93 ± 3 |
| C=C=CC(CCF)C(=C)C | 353 ± 9 | -88 ± 3 |